Ring closure (ring of 3), calculated (gas phase, no zero-point energy; closed-shell steps only)

reaction energy, barrier in kcal/mol
- CC1=CCC(C)=C(O)O1 → CC1=[O+][C-](O)[C@@]2(C)C[C@@H]12: 59.9 ± 0.4, 60.4 ± 0.4
- S=C1OC2C=CN=C12 → S=C1O[C@@H]2[C@H]3C=N[C@]132: 35.7 ± 0.6, 53.0 ± 2.1
- FC[C@@H](Cl)[C@@H]1[SiH-]CC=[S+]1 → FC[C@@H](Cl)[C@H]1S[C@@H]2C[Si@H]12: -9.8 ± 2.1, 8.9 ± 2.1
- C=C(C#[S+])[N-]C#N → N#CN1CC1=C=S: 2.5 ± 2.1, 29.9 ± 2.1